Substituent effects on [R]C=C=O with hydrogen chloride (addition), computed (electronic energies, gas phase; relative to separate molecules; closed-shell steps only; lowest routes found; from a machine-learned potential)

R = ethyl: CCC=C=O.Cl → CCC(Cl)C=O

barrier, kcal/mol
COC=C=O.Cl → COC(Cl)C=O: 29.1 ± 0.4
Cl.O=C=CO → O=CC(O)Cl: 32.0 ± 2.0
CCC=C=O.Cl → CCC(Cl)C=O: 52.2 ± 2.0
Cl.O=C=CC(F)F → O=CC(Cl)C(F)F: 61.7 ± 2.1
Cl.O=C=CC(F)(F)F → O=CC(Cl)C(F)(F)F: 65.0 ± 2.1